Calculated reactions (electronic energies, gas phase; ±2 kJ/mol)

From BC1CCC(=O)ON1

| product | barrier (kJ/mol) | kind |
|---|---|---|
| BOC(=O)CCC=N | 102 |  |
| BO[C@@]12CC[C@@H]1NO2 | 162 |  |
| BC(=N)CCC(=O)O | 172 |  |